Easiest reactions found, calculated (electronic energies, gas phase; reactants and products apart; closed-shell steps only)

reactant: CC[SiH2]C(=O)CC
product: CC[C@@H]1O[Si@@H]1CC
reaction energy: -3.6 ± 0.5 kcal/mol
barrier: 54.9 ± 0.5 kcal/mol

reactant: CC[SiH2]C(=O)CC
product: C/C=C\O[SiH2]CC
reaction energy: -17.4 ± 0.5 kcal/mol
barrier: 60.6 ± 0.5 kcal/mol

reactant: CC[SiH2]C(=O)CC
product: CC/[SiH]=C(\O)CC
reaction energy: 29.8 ± 0.5 kcal/mol
barrier: 61.9 ± 0.5 kcal/mol

reactant: CC[SiH2]C(=O)CC
product: C/C=C(/O)[SiH2]CC
reaction energy: 6.7 ± 0.5 kcal/mol
barrier: 67.3 ± 0.5 kcal/mol

reactant: CC[SiH2]C(=O)CC
product: CC[C-](CC)[O+]=[SiH2]
reaction energy: 31.9 ± 0.5 kcal/mol
barrier: 67.5 ± 0.5 kcal/mol

reactant: CC[SiH2]C(=O)CC
product: C/C=C(\O)[SiH2]CC
reaction energy: 5.0 ± 0.5 kcal/mol
barrier: 70.9 ± 0.5 kcal/mol

reactant: CC[SiH2]C(=O)CC
product: CC[SiH2]C1(O)CC1
reaction energy: 17.5 ± 0.5 kcal/mol
barrier: 80.3 ± 0.6 kcal/mol

---

reactant: CC(C)=CCC(=O)C=O
product: C=C(C)[C@@H]1C[C@@]1(O)C=O
reaction energy: 13.8 ± 0.4 kcal/mol
barrier: 35.5 ± 0.4 kcal/mol

reactant: CC(C)=CCC(=O)C=O
product: C=CC(C)(C)OC=C=O
reaction energy: 29.3 ± 0.4 kcal/mol
barrier: 50.8 ± 0.4 kcal/mol

reactant: CC(C)=CCC(=O)C=O
product: CC(C)=C/C=C(/O)C=O
reaction energy: -3.0 ± 0.4 kcal/mol
barrier: 67.3 ± 0.4 kcal/mol

reactant: CC(C)=CCC(=O)C=O
product: CC1=CCC(O)(C=O)C1
reaction energy: -10.6 ± 0.4 kcal/mol
barrier: 77.8 ± 0.4 kcal/mol

---

reactant: C/C=[B-](\C)C#[O+].C=CC1NC1=C
product: C=C[C@@H]1N[C@@]1(C)OC1=C(C)B1C
reaction energy: -22.5 ± 0.8 kcal/mol
barrier: 52.3 ± 0.9 kcal/mol

---

reactant: COC1NCCOC1(C)C
product: CC1(C)C=NCCO1.CO
reaction energy: 14.4 ± 0.7 kcal/mol
barrier: 52.7 ± 0.7 kcal/mol

reactant: COC1NCCOC1(C)C
product: C=CNC(OC)C(C)(C)O
reaction energy: 3.3 ± 0.7 kcal/mol
barrier: 84.6 ± 0.7 kcal/mol

reactant: COC1NCCOC1(C)C
product: COC1[NH2+]C[CH-]OC1(C)C
reaction energy: 74.6 ± 0.7 kcal/mol
barrier: 88.8 ± 0.7 kcal/mol

reactant: COC1NCCOC1(C)C
product: COC(NCC=O)C(C)C
reaction energy: 4.4 ± 0.7 kcal/mol
barrier: 89.1 ± 2.1 kcal/mol

reactant: COC1NCCOC1(C)C
product: C.CC1(C)OCCNC1=O
reaction energy: -18.9 ± 0.7 kcal/mol
barrier: 101.1 ± 0.8 kcal/mol

reactant: COC1NCCOC1(C)C
product: C=NC(OC)C(C)(C)OC
reaction energy: 19.8 ± 0.7 kcal/mol
barrier: 111.5 ± 0.7 kcal/mol

---

reactant: Cc1ccc[nH]1.O=CN1SC1F
product: C[C@@]12C=C[C@@H](N1)[C@@H](N1S[C@H]1F)O2
reaction energy: 9.7 ± 0.8 kcal/mol
barrier: 19.8 ± 0.8 kcal/mol

reactant: Cc1ccc[nH]1.O=CN1SC1F
product: CC1=NC=C[C@@H]1[C@@H](O)N1S[C@@H]1F
reaction energy: 0.6 ± 0.8 kcal/mol
barrier: 42.9 ± 0.8 kcal/mol

---

reactant: CCN(N)C=S.NC(=S)CF
product: CCN(C=S)NC(N)(S)CF
reaction energy: -2.5 ± 0.8 kcal/mol
barrier: 39.3 ± 0.8 kcal/mol

reactant: CCN(N)C=S.NC(=S)CF
product: CCN(C=S)NSC(N)CF
reaction energy: 10.1 ± 0.8 kcal/mol
barrier: 61.6 ± 2.1 kcal/mol

---

reactant: COC1C=C1CO
product: C=O.OCC1=CC1
reaction energy: 14.4 ± 0.3 kcal/mol
barrier: 45.6 ± 0.3 kcal/mol

reactant: COC1C=C1CO
product: C=O.OCC1C=C1
reaction energy: 15.8 ± 0.3 kcal/mol
barrier: 48.4 ± 0.3 kcal/mol

reactant: COC1C=C1CO
product: CO.OC=C1C=C1
reaction energy: 27.1 ± 0.3 kcal/mol
barrier: 65.5 ± 0.3 kcal/mol

reactant: COC1C=C1CO
product: CO[C@@H]1C[C@@]12CO2
reaction energy: 1.9 ± 0.3 kcal/mol
barrier: 75.3 ± 0.3 kcal/mol

---

reactant: CC(C)C(C)(O)C[SiH3]
product: CC(=O)C(C)C.C[SiH3]
reaction energy: 6.5 ± 0.6 kcal/mol
barrier: 82.0 ± 0.6 kcal/mol

reactant: CC(C)C(C)(O)C[SiH3]
product: CC(=O)C[SiH3].CCC
reaction energy: 7.9 ± 0.6 kcal/mol
barrier: 84.5 ± 0.6 kcal/mol

reactant: CC(C)C(C)(O)C[SiH3]
product: C.CC(C)C(=O)C[SiH3]
reaction energy: 4.6 ± 0.6 kcal/mol
barrier: 85.8 ± 0.6 kcal/mol

---

reactant: C=CN(NC)C(C)C=O
product: C/C=N/C(C)C=O.C=N
reaction energy: -8.0 ± 0.6 kcal/mol
barrier: 44.8 ± 0.7 kcal/mol

reactant: C=CN(NC)C(C)C=O
product: C/C=N\NC.C=CC=O
reaction energy: 9.6 ± 0.6 kcal/mol
barrier: 48.1 ± 0.7 kcal/mol

reactant: C=CN(NC)C(C)C=O
product: CNN1CCC(=O)C1C
reaction energy: -21.8 ± 0.6 kcal/mol
barrier: 52.3 ± 0.6 kcal/mol

reactant: C=CN(NC)C(C)C=O
product: C/C=C\O.C=C=NNC
reaction energy: 29.5 ± 0.6 kcal/mol
barrier: 58.8 ± 0.7 kcal/mol

reactant: C=CN(NC)C(C)C=O
product: C/C=N/NC.CC=C=O
reaction energy: 9.8 ± 0.6 kcal/mol
barrier: 64.1 ± 2.1 kcal/mol

reactant: C=CN(NC)C(C)C=O
product: C=CNNC.CC=C=O
reaction energy: 20.8 ± 0.6 kcal/mol
barrier: 85.7 ± 0.7 kcal/mol

---

reactant: C/C(O)=C/C(C)(O)F
product: CC(=O)/C=C(/C)F.O
reaction energy: 14.9 ± 0.6 kcal/mol
barrier: 36.4 ± 0.6 kcal/mol

---

reactant: CN(C)/C=C(/Cl)SCO
product: C=O.C[NH+](C)/C=C(\[S-])Cl
reaction energy: 24.5 ± 0.6 kcal/mol
barrier: 19.3 ± 0.6 kcal/mol

reactant: CN(C)/C=C(/Cl)SCO
product: C=O.CN(C)[C@@H]1S[C@H]1Cl
reaction energy: 16.5 ± 0.6 kcal/mol
barrier: 37.0 ± 0.6 kcal/mol

reactant: CN(C)/C=C(/Cl)SCO
product: C=O.CN(C)CC(=S)Cl
reaction energy: 17.8 ± 0.7 kcal/mol
barrier: 44.1 ± 0.7 kcal/mol

---

reactant: C=NC(=O)/C(O)=C/C
product: C=N[C@@]1(O)C(=O)[C@@H]1C
reaction energy: 38.8 ± 0.6 kcal/mol
barrier: 43.2 ± 0.6 kcal/mol

reactant: C=NC(=O)/C(O)=C/C
product: CC1CNC(=O)C1=O
reaction energy: -24.9 ± 0.6 kcal/mol
barrier: 58.0 ± 0.6 kcal/mol

reactant: C=NC(=O)/C(O)=C/C
product: C=NC1(O)C(C)=C1O
reaction energy: 49.9 ± 0.6 kcal/mol
barrier: 79.2 ± 0.6 kcal/mol